Calculated reactions, lowest barriers found (electronic energies, gas phase; products apart; closed-shell steps only; ±0.7 kcal/mol)

{"reactant": "O=C1C/C1=C/Cl", "reactions_kcal_mol": [{"product": "O=C=C/C=C/Cl", "barrier": 66.1, "reaction_energy": -31.8}]}


{"reactant": "CC1C=C=C(OCF)[SiH2]C1", "reactions_kcal_mol": [{"product": "C[C@H]1CC2=C(OCF)[Si@@H]2C1", "barrier": 49.0, "reaction_energy": 13.6}, {"product": "CC1C=C(CF)C(=O)[SiH2]C1", "barrier": 57.9, "reaction_energy": -39.7, "type": "[1,3] shift of a group"}, {"product": "C#CC(OCF)[SiH2]/C=C/C", "barrier": 69.1, "reaction_energy": 8.5}, {"product": "CC1C=C=C=[SiH]C1.OCF", "barrier": 81.3, "reaction_energy": 47.5}, {"product": "FCO[C@]12C=C[C@H](C[SiH2]1)C2", "barrier": 93.5, "reaction_energy": -31.7}]}